Calculated relative energies of isomers, kcal/mol (electronic energies, gas phase; best shapes found; ±0.8 kcal/mol)

isomer,energy
C=C=C(OC)N(C)C(N)=O,0.0
C=C(OC=N)/C(=N/C)OC,10.4
C=C=C(OC)N(C)C1NO1,76.7

isomer,energy
C[C@]1(C=N)O[C@H]2CO[C@]1([SiH3])O2,0.0
C[C@]1(C=N)O[C@@H]2CO[C@@]1([SiH3])O2,0.3
CC(O)(C=N)C1([SiH3])OC=CO1,10.0
C[C@](O)(C=N)[C@]1([SiH3])O[C]CO1,44.9